[1,2] shift of a group, calculated (gas phase, no zero-point energy; closed-shell steps only; machine-learned potential)

barrier, reaction energy in kcal/mol
CCON(CCN)SCC | CCO/S(CC)=N\CCN | 45.5 ± 2.1 | -9.2 ± 0.7
C=C(CO)N1SCNS1 | C=C(CO)/N=S1/NCS1 | 46.2 ± 2.1 | 17.2 ± 0.6
S=C(Cl)C1=CCON1 | ClS[C]C1=CCON1 | 48.1 ± 0.6 | 26.7 ± 0.6
CN1CC(O)=CSN1 | CN1CC(O)=CS1=N | 49.3 ± 2.1 | 5.2 ± 0.6
COCPC(C)(C)N | COC[PH](N)=C(C)C | 73.8 ± 0.6 | 20.5 ± 0.6
CCSN(N)C(=N)F | CC/S(=N\N)C(=N)F | 82.6 ± 2.1 | 39.7 ± 0.6